Addition, calculated barrier and reaction energy (gas phase, no zero-point energy; relative to separate molecules; closed-shell steps only; from a machine-learned potential, ±0.7 kcal/mol)

(barrier, reaction energy; kcal/mol)
C1=CCC=C1.Cl[SiH2]C1CO1>>Cl[SiH2][C@]1([C@@H]2C=CCC2)CO1  49.9  -23.1
CO.Cl[SiH2]c1ccco1>>COC1CC=C([SiH2]Cl)O1  54.6  -6.0
CN.Cl[SiH2]c1ccccc1>>CNC1C=CC=C([SiH2]Cl)C1  65.4  +14.8
C=CC=C.CC(C)[SiH2]Cl>>C/C=C/C[SiH](Cl)C(C)C  49.8  -33.0
Cl[SiH2]c1cccs1.c1c[nH]cn1>>Cl[SiH2]C1=C[C@H]([C@@H]2C=NC=N2)CS1  51.1  +11.7
Cl[SiH2]c1ccco1.c1ccoc1>>Cl[SiH2]C1(c2ccco2)C=CCO1  54.2  -2.2
CBC.Cl[SiH2]c1ccncc1>>CBCC1C=C([SiH2]Cl)CC=N1  59.5  +7.1
Nc1ccccc1.O=C(O)C[SiH2]Cl>>NC1=C[C@H]([Si@@H](Cl)CC(=O)O)C=CC1  46.8  -1.9
C#CC[SiH2]Cl.c1ccncc1>>C#C[C@H]([SiH2]Cl)[C@H]1C=CCC=N1  68.3  +10.3
Nc1ccccc1.[SiH3][SiH2]Cl>>NC1=CCC=C[C@H]1[Si@@H]([SiH3])Cl  42.1  -1.0
C=CC(=C)OC.O[SiH2]Cl>>C/C=C(/CO[SiH2]Cl)OC  58.1  -7.7
Cl[SiH2]c1ccncc1.c1ccoc1>>Cl[Si@H](c1ccncc1)[C@@H]1C=CCO1  33.9  -9.5
C=CC[SiH2]Cl.Oc1ccccc1>>C=CC[Si@H](Cl)[C@H]1C=CCC(O)=C1  46.3  -0.8
Oc1ccccc1.[SiH3][SiH2]Cl>>O[C@@H]1C=C[C@@H]([SiH2][SiH2]Cl)C=C1  44.9  +6.3
C=C/C=C/OC.[SiH3]Cl>>COC/C=C/C[SiH2]Cl  50.6  -25.5